Hydrogen shift: 12 computed examples (gas phase, electronic energies; closed-shell steps only; from a machine-learned potential, ±0.6 kcal/mol)

barrier, reaction energy in kcal/mol
[O-]CCC(Cl)c1ccco1 → OCCC(Cl)c1[c-]cco1: 7, +5
[O-]CCC(Cl)c1ccc(Cl)cc1 → OCCC(Cl)c1[c-]cc(Cl)cc1: 10, +8
CB1CNNC(Cl)(Cl)C1=S → C[B-]1=CN[NH2+]C(Cl)(Cl)C1=S: 48, +32
C[C@@H]1CNC[C@@H]1C=S → CC1C[NH2+]C/C1=C\[S-]: 52, +26
O=P(O)(O)Cc1cccs1 → O=P([O-])(O)CC1=[S+]CC=C1: 52, +36
CO/N=C1\PC(C)N1SC → CO/N=C1\[P-]C(C)[NH+]1SC: 58, +32
CSC1CNCC1=N → CSC1=C([NH-])C[NH2+]C1: 59, +40
CN1N=C(C(=O)F)CS1 → C[NH+]1[N-]C(C(=O)F)=CS1: 59, +35
NC1=NOCCC1 → NC1=CCC[OH+][N-]1: 59, +59
C[C@@]1(N)C(=S)CN[C@H]1O → C[C@]1(N)C(O)=[NH+]C[C@@H]1[S-]: 60, +24
CC1CC=CN1C → CC1=[N+](C)[CH-]CC1: 60, +30
CC(C)C1=CNNC1 → CC(C)C1=C[NH2+]N[CH-]1: 72, +57